Easiest reactions found, calculated (electronic energies, gas phase; products apart; closed-shell steps only; machine-learned potential)

Reactant: C=C(C)C(N)CNC(C)=O
Product: CC1=C(N)CNC(C)(O)C1
Barrier: 261 ± 3 kJ/mol
Reaction energy: 12 ± 3 kJ/mol

Reactant: C=C(C)C(N)CNC(C)=O
Product: CC(=O)NCC1NC1(C)C
Barrier: 317 ± 3 kJ/mol
Reaction energy: 38 ± 3 kJ/mol

Reactant: C=C(C)C(N)CNC(C)=O
Product: C.C=C(C)C(N)CN=C=O
Barrier: 369 ± 3 kJ/mol
Reaction energy: 71 ± 3 kJ/mol

Reactant: C=C(C)C(N)CNC(C)=O
Product: C.C=C(C)C1CNC(=O)N1
Barrier: 382 ± 3 kJ/mol
Reaction energy: -6 ± 3 kJ/mol

* * *

Reactant: CC(N)C(C)(C)C
Product: C=CC(C)(C)C.N
Barrier: 303 ± 2 kJ/mol
Reaction energy: 66 ± 2 kJ/mol

Reactant: CC(N)C(C)(C)C
Product: C.CC(C)(C)C=N
Barrier: 356 ± 9 kJ/mol
Reaction energy: 60 ± 2 kJ/mol

Reactant: CC(N)C(C)(C)C
Product: CC(=N)C(C)(C)C.[H][H]
Barrier: 417 ± 2 kJ/mol
Reaction energy: 113 ± 2 kJ/mol

Reactant: CC(N)C(C)(C)C
Product: CC(C)C.CC=N
Barrier: 420 ± 2 kJ/mol
Reaction energy: 75 ± 2 kJ/mol

Reactant: CC(N)C(C)(C)C
Product: C=CN.CC(C)C
Barrier: 448 ± 2 kJ/mol
Reaction energy: 88 ± 2 kJ/mol